[R]NC(C)=O with hydrogen cyanide (addition): computed barriers against R (gas phase, electronic energies; relative to separate molecules; closed-shell steps only; lowest routes found; ±0.7 kcal/mol)

R = carboxymethyl: C#N.CC(=O)NCC(=O)O → CC(=O)N(C=N)CC(=O)O

| R | barrier (kcal/mol) | reaction energy (kcal/mol) |
|---|---|---|
| fluoro | 59.9 | -10.2 |
| 2-hydroxyethyl | 62.1 | -7.9 |
| cyclobutyl | 62.1 | -9.5 |
| amino | 62.2 | -10.6 |
| H | 63.8 | -13.0 |
| trifluoromethyl | 64.9 | -3.6 |
| carboxymethyl | 66.1 | -11.0 |